Computed reactions and their energies (gas phase, electronic energies; products in contact; machine-learned potential, ±1.7 kJ/mol)

reactant: C[C+](CO)c1ccccc1
product: CC(C=[OH+])c1ccccc1
reaction energy: -8 kJ/mol

reactant: C[C+](CO)c1ccccc1
product: C=C(C[OH2+])c1ccccc1
reaction energy: 46 kJ/mol

reactant: C[C+](CO)c1ccccc1
product: C/C(=C/[OH2+])c1ccccc1
reaction energy: 49 kJ/mol

reactant: C[C+](CO)c1ccccc1
product: CC1=[O+]C1.c1ccccc1
reaction energy: 161 kJ/mol